Calculated reaction path (gas phase, no zero-point energy; ±0.6 kcal/mol)

C[C@H]1CN2C[C@@H]1CO2 → [CH]N1CC(C)CCO1

Reactant (Å):
C -1.377 0.198 1.591
C -0.241 0.585 0.658
C 1.077 -0.188 0.951
N 1.419 -0.905 -0.295
C 0.089 -1.249 -0.814
C -0.476 0.174 -0.804
C 0.604 0.836 -1.637
O 1.813 0.149 -1.221
H -1.614 -0.863 1.502
H -1.107 0.388 2.630
H -2.281 0.764 1.369
H -0.076 1.661 0.718
H 1.915 0.445 1.225
H 0.931 -0.941 1.729
H 0.172 -1.695 -1.801
H -0.401 -1.934 -0.126
H -1.488 0.319 -1.174
H 0.466 0.681 -2.709
H 0.716 1.901 -1.431

Transition state (Å), 73.0 kcal/mol above it:
C -1.150 0.714 1.671
C -0.482 -0.283 0.739
C -1.258 -0.457 -0.612
N -0.317 -0.188 -1.690
C 0.271 1.017 -1.559
C 0.918 0.128 0.333
C 1.560 -0.938 -0.502
O 0.672 -1.287 -1.587
H -2.174 0.412 1.890
H -0.614 0.797 2.616
H -1.187 1.701 1.207
H -0.423 -1.262 1.219
H -2.071 0.261 -0.694
H -1.645 -1.464 -0.731
H 1.238 1.042 -2.062
H 0.506 1.239 -0.351
H 1.553 0.578 1.092
H 1.666 -1.858 0.077
H 2.539 -0.637 -0.878

Product (Å), at +40.3 kcal/mol:
C -1.225 0.401 1.881
C -0.473 -0.297 0.759
C -1.168 -0.047 -0.584
N -0.201 -0.080 -1.682
C -0.193 0.637 -2.732
C 0.969 0.176 0.636
C 1.684 -0.656 -0.426
O 0.761 -1.149 -1.405
H -2.269 0.089 1.909
H -0.781 0.173 2.849
H -1.201 1.483 1.743
H -0.466 -1.371 0.949
H -1.626 0.939 -0.621
H -1.931 -0.800 -0.779
H 0.658 0.331 -3.351
H 0.973 1.232 0.358
H 1.494 0.090 1.587
H 2.122 -1.555 0.006
H 2.471 -0.080 -0.920

Bond lengths, start to saddle to product (Å; atoms in order): C5-C6 1.53, 2.19, 3.59; C5-H16 1.09, 1.25, 3.36; C6-H16 2.22, 1.37, 1.09


C=CC(N=C)/C(=C\F)ON → C#N.C/C=C/C(=C\F)ON (loss of hydrogen cyanide)

Reactant (Å):
C -1.157 2.186 -0.996
C -0.375 1.108 -0.995
C -0.616 -0.073 -0.097
N -1.008 -1.336 -0.739
C -1.229 -1.339 -1.987
C 0.584 -0.342 0.774
C 1.790 -0.673 0.319
F 1.973 -0.777 -1.018
O 0.260 -0.211 2.098
N 1.397 -0.454 2.942
H -2.022 2.251 -0.348
H -0.949 3.031 -1.636
H 0.488 1.060 -1.647
H -1.430 0.172 0.587
H -1.141 -0.461 -2.627
H -1.527 -2.274 -2.449
H 2.667 -0.875 0.905
H 1.264 0.227 3.681
H 1.197 -1.360 3.356

Transition state (Å), 39.8 kcal/mol above it:
C -1.350 1.491 -1.723
C -0.176 1.189 -1.028
C -0.271 0.445 0.132
N -1.026 -1.388 -0.676
C -1.686 -1.130 -1.658
C 0.850 -0.057 0.924
C 2.096 -0.298 0.511
F 2.437 -0.061 -0.773
O 0.421 -0.306 2.208
N 1.447 -0.903 3.011
H -2.260 1.659 -1.159
H -1.294 2.005 -2.673
H 0.770 1.247 -1.546
H -1.191 0.504 0.699
H -1.685 0.110 -2.029
H -2.277 -1.767 -2.303
H 2.893 -0.690 1.113
H 1.397 -0.367 3.869
H 1.068 -1.822 3.227

Product (Å), at -10.3 kcal/mol:
C -1.426 2.018 -2.090
C -0.299 1.302 -1.420
C -0.393 0.796 -0.183
N -0.552 -3.447 1.289
C -0.679 -2.815 0.333
C 0.631 0.089 0.581
C 1.867 -0.252 0.198
F 2.298 0.081 -1.039
O 0.120 -0.236 1.818
N 1.056 -0.976 2.614
H -2.313 2.041 -1.459
H -1.145 3.045 -2.325
H 0.626 1.211 -1.970
H -1.327 0.909 0.359
H -1.687 1.537 -3.033
H -0.786 -2.214 -0.542
H 2.586 -0.781 0.793
H 0.949 -0.548 3.526
H 0.635 -1.900 2.674

Changing bonds at start, saddle and product (Å; atoms numbered as listed): C3-N4 1.47, 2.14, 4.49; C5-H15 1.09, 1.29, 5.59; C1-H15 3.11, 1.45, 1.09